Lowest calculated barriers found (gas phase, electronic energies; reactants and products apart; closed-shell steps only; machine-learned potential, ±0.04 eV)

CC(=O)Nc1ccccn1.[CH2-][S+](C)C
- C=O.CSC.C[C]Nc1ccccn1: activation energy 2.89 eV; ΔE = 1.29 eV  (loss of formaldehyde)
- [CH2-][S+](C)CC1C=CCC(NC(C)=O)=N1: activation energy 3.05 eV; ΔE = 0.30 eV  (addition)

CC1=NC=NOC1=O.NNN1ONC1=O
- CC1=NC=NOC1(O)NNN1ONC1=O: activation energy 1.65 eV; ΔE = -0.02 eV  (addition)